Computed reactant, transition state and product (gas phase, electronic energies; ±3 kJ/mol)

C/N=C/N1CC(F)C=C1O → CN/C=[N+]1/CC(F)C=C1[O-] ([1,5] hydrogen shift)

Reactant (Å):
C 1.42 0.30 -2.98
N 0.57 0.52 -1.83
C 0.75 -0.24 -0.82
N -0.01 -0.15 0.31
C 0.23 -0.89 1.54
C -1.03 -0.62 2.37
F -1.89 -1.74 2.28
C -1.63 0.57 1.72
C -1.06 0.75 0.52
O -1.36 1.63 -0.42
H 2.11 -0.54 -2.84
H 2.00 1.20 -3.19
H 0.80 0.09 -3.85
H 1.50 -1.03 -0.78
H 0.34 -1.96 1.35
H 1.11 -0.50 2.05
H -0.81 -0.51 3.43
H -2.47 1.12 2.10
H -0.73 1.47 -1.18

Transition state (Å), 25 kJ/mol above it:
C 1.27 0.43 -2.99
N 0.53 0.51 -1.76
C 0.77 -0.29 -0.76
N 0.04 -0.21 0.34
C 0.24 -0.93 1.59
C -1.02 -0.62 2.39
F -1.88 -1.74 2.31
C -1.60 0.56 1.71
C -1.03 0.75 0.49
O -1.24 1.55 -0.48
H 2.02 -0.35 -2.94
H 1.76 1.38 -3.19
H 0.60 0.22 -3.82
H 1.55 -1.04 -0.80
H 0.34 -2.00 1.42
H 1.12 -0.55 2.10
H -0.82 -0.50 3.45
H -2.43 1.13 2.08
H -0.38 1.20 -1.36

Product (Å), at 15 kJ/mol:
C 1.30 0.37 -3.01
N 0.53 0.50 -1.79
C 0.73 -0.26 -0.73
N 0.02 -0.14 0.36
C 0.24 -0.89 1.59
C -1.03 -0.62 2.40
F -1.86 -1.78 2.30
C -1.63 0.56 1.77
C -1.10 0.83 0.54
O -1.31 1.64 -0.39
H 2.00 -0.46 -2.91
H 1.86 1.28 -3.20
H 0.64 0.18 -3.85
H 1.51 -1.00 -0.76
H 0.35 -1.96 1.39
H 1.11 -0.51 2.10
H -0.83 -0.54 3.46
H -2.47 1.10 2.17
H -0.22 1.19 -1.64

Changing bonds at start, saddle and product (Å; atoms numbered as listed): O10–H19 0.99, 1.27, 1.72; N2–H19 1.74, 1.21, 1.04


C=C(CC(C)C)NP → C/C(CC(C)C)=[NH+]\[PH-] ([1,4] hydrogen shift)

Reactant (Å):
C 2.20 0.23 0.52
C 1.23 0.07 -0.39
C -0.01 0.92 -0.38
C -1.06 0.48 0.65
C -1.49 -0.97 0.45
C -2.26 1.41 0.61
N 1.26 -0.91 -1.38
P 2.43 -2.11 -1.63
H 2.11 1.02 1.26
H 3.08 -0.40 0.56
H -0.47 0.91 -1.37
H 0.27 1.96 -0.18
H -0.59 0.56 1.64
H -1.95 -1.09 -0.53
H -2.22 -1.26 1.20
H -0.64 -1.65 0.51
H -2.75 1.36 -0.37
H -1.96 2.45 0.77
H -2.99 1.14 1.37
H 0.47 -0.92 -2.00
H 3.60 -1.32 -1.55
H 2.58 -2.59 -0.31

Transition state (Å), 143 kJ/mol above it:
C 2.30 0.03 0.28
C 1.14 -0.15 -0.49
C -0.04 0.77 -0.47
C -1.04 0.47 0.66
C -1.61 -0.93 0.52
C -2.14 1.51 0.66
N 1.21 -1.11 -1.43
P 2.73 -1.87 -1.78
H 2.37 0.97 0.80
H 2.68 -0.81 0.86
H -0.57 0.73 -1.43
H 0.34 1.79 -0.35
H -0.49 0.53 1.60
H -2.15 -1.04 -0.42
H -2.31 -1.14 1.33
H -0.83 -1.69 0.55
H -2.70 1.48 -0.28
H -1.74 2.52 0.78
H -2.85 1.33 1.47
H 0.46 -1.16 -2.10
H 3.15 -0.44 -0.79
H 2.93 -2.48 -0.52

Product (Å), at 50 kJ/mol:
C 2.22 -0.02 0.45
C 1.18 -0.08 -0.60
C -0.02 0.80 -0.56
C -0.98 0.44 0.59
C -1.49 -0.99 0.44
C -2.13 1.43 0.65
N 1.30 -0.99 -1.55
P 2.41 -2.26 -1.91
H 2.04 0.82 1.12
H 2.23 -0.95 1.04
H -0.57 0.73 -1.50
H 0.29 1.84 -0.44
H -0.42 0.51 1.53
H -2.06 -1.10 -0.48
H -2.16 -1.25 1.27
H -0.68 -1.71 0.42
H -2.72 1.39 -0.28
H -1.77 2.45 0.77
H -2.81 1.20 1.47
H 0.55 -0.96 -2.23
H 3.21 0.08 0.01
H 3.21 -2.04 -0.76

Changing bonds at start, saddle and product (Å; atoms numbered as listed): P8–H21 1.42, 1.79, 3.13; C1–H21 2.94, 1.44, 1.09